Lowest calculated barriers found (gas phase, electronic energies; products apart; closed-shell steps only; machine-learned potential)

# C=CCC/N=C/c1ccc(N)cc1
  C=C=C.C=NCc1ccc(N)cc1   Ea = 303 ± 4 kJ/mol   energy change 184 ± 4 kJ/mol
# CC(=O)C/N=C\CO
  C[C@@H]1C=N[C@@H](CO)O1   Ea = 221 ± 2 kJ/mol   energy change -29 ± 2 kJ/mol
# CS(=O)(=O)C/N=C\c1ccncc1
  CS(=O)(=O)CN[C]c1ccncc1   Ea = 355 ± 4 kJ/mol   energy change 140 ± 4 kJ/mol  ([1,2] hydrogen shift)
# CP(C)/C=N/Cc1ccncc1
  C=C1C=CN=CC1.CP(C)C#N   Ea = 240 ± 4 kJ/mol   energy change 108 ± 4 kJ/mol
  CP(C)C1=NCC2=CCN=CC21   Ea = 340 ± 4 kJ/mol   energy change 56 ± 4 kJ/mol
# C=NC[SiH3]
  CN1C[SiH2]1   Ea = 226 ± 1 kJ/mol   energy change 21 ± 1 kJ/mol
  C=[NH+]C[SiH2-]   Ea = 240 ± 1 kJ/mol   energy change 188 ± 1 kJ/mol  ([1,3] hydrogen shift)
  C=[NH+][CH-][SiH3]   Ea = 281 ± 1 kJ/mol   energy change 101 ± 1 kJ/mol  ([1,2] hydrogen shift)
  C/N=C\[SiH3]   Ea = 331 ± 1 kJ/mol   energy change 10 ± 1 kJ/mol  ([1,3] hydrogen shift)
  C1=NC[SiH2]1.[H][H]   Ea = 348 ± 1 kJ/mol   energy change 131 ± 1 kJ/mol  (loss of hydrogen)
  C1NC[SiH2]1   Ea = 372 ± 2 kJ/mol   energy change 9 ± 1 kJ/mol
# FC(F)C/N=C\c1ccco1
  FC(F)/C=N\C=C1/CC=CO1   Ea = 208 ± 3 kJ/mol   energy change 76 ± 3 kJ/mol  ([1,5] hydrogen shift)
  F.F/C=C/N=C\c1ccco1   Ea = 281 ± 3 kJ/mol   energy change 79 ± 3 kJ/mol  (loss of hydrogen fluoride)
  C=N/C=C1/OC=CC1C(F)F   Ea = 324 ± 3 kJ/mol   energy change 61 ± 3 kJ/mol  ([1,5] shift of a group)
  FC(F)CN=C=C1C=CCO1   Ea = 381 ± 3 kJ/mol   energy change 133 ± 3 kJ/mol  ([1,5] hydrogen shift)
# C=NCN
  C=N.C=N   Ea = 252 ± 1 kJ/mol   energy change 90 ± 1 kJ/mol
  C#N.CN   Ea = 281 ± 1 kJ/mol   energy change 19 ± 1 kJ/mol  (loss of hydrogen cyanide)
# C/N=C\C1CC1
  CCC=C=NC   Ea = 264 ± 9 kJ/mol   energy change -7 ± 2 kJ/mol
  C=N/C=C/CC   Ea = 275 ± 2 kJ/mol   energy change -36 ± 2 kJ/mol
  CN[C]C1CC1   Ea = 327 ± 2 kJ/mol   energy change 119 ± 2 kJ/mol  ([1,2] hydrogen shift)